Computed reactions, easiest found (electronic energies, gas phase; relative to separate molecules; products apart, ions in contact; closed-shell steps only; machine-learned potential)

# C#CCC1C=C1.CC/C=C(/Cl)Br

| product | reaction energy (kcal/mol) | barrier (kcal/mol) | kind |
|---|---|---|---|
| C#CC[C@@H]1C[C@@H]1[C@@](Cl)(Br)/C=C/C | -51.4 ± 0.8 | 30.4 ± 0.8 | addition |
| CCCC(Cl)(Br)C=C=CC1C=C1 | -30.2 ± 0.8 | 36.5 ± 0.8 | addition |

# C[C@@H](Br)C1=C[C@H]2C[C@@H]12

| product | reaction energy (kcal/mol) | barrier (kcal/mol) | kind |
|---|---|---|---|
| CC(Br)C1=CCC=C1 | -45.5 ± 0.6 | 28.8 ± 2.1 | ring opening |
| Br.C=CC1=C[C@H]2C[C@@H]12 | +19.3 ± 0.6 | 45.4 ± 0.6 | loss of hydrogen bromide |
| C/C(Br)=C1\C=CC1C | -18.5 ± 0.6 | 65.0 ± 2.1 |  |
| C/C(Br)=C1\C=CCC1 | -45.6 ± 0.6 | 67.7 ± 0.7 |  |

# CC[C@@]1(N)CC=C[C@H]1N

| product | reaction energy (kcal/mol) | barrier (kcal/mol) | kind |
|---|---|---|---|
| CCC1(N)C=CC=C1.N | +13.2 ± 0.6 | 60.4 ± 0.6 | loss of ammonia |
| CC[C@@]1(N)CC=[C-][C@H]1[NH3+] | +70.6 ± 0.6 | 75.0 ± 0.6 | [1,3] hydrogen shift |
| CC[C@]12CC[C@H](N1)[C@H]2N | +11.1 ± 0.6 | 85.1 ± 0.6 |  |
| C/C=C\C(N)C(=N)CC | +8.2 ± 0.6 | 95.9 ± 0.6 |  |

# NN1C[C@@]12C=C[C@@H]2Cl

| product | reaction energy (kcal/mol) | barrier (kcal/mol) | kind |
|---|---|---|---|
| NN1C/C1=C\C=C\Cl | -0.5 ± 0.6 | 35.4 ± 0.6 | ring opening |
| C=[N+](N)[C-]1C=CC1Cl | +20.0 ± 0.6 | 43.1 ± 0.6 | ring opening |
| N=NCC1=CCC1Cl | -18.0 ± 0.6 | 45.9 ± 0.6 |  |

# Nc1ccc(CC([O-])(F)F)cc1

| product | reaction energy (kcal/mol) | barrier (kcal/mol) | kind |
|---|---|---|---|
| F.Nc1ccc(/C=C(/[O-])F)cc1 | -0.9 ± 0.8 | 10.2 ± 0.8 | loss of hydrogen fluoride |
| NC1=C/C(=C/CC(=O)F)C=C1.[F-] | +43.5 ± 0.8 | 115.8 ± 0.8 | loss of fluoride |

# CC(Cl)C1=CC1.C[SiH2]C(F)=S

| product | reaction energy (kcal/mol) | barrier (kcal/mol) | kind |
|---|---|---|---|
| C[SiH2][C@@](F)(S)[C@@H]1C=C1[C@@H](C)Cl | -20.4 ± 0.8 | 13.4 ± 0.8 | addition |
| C[SiH2][C@@H](F)S[C@@H]1C=C1[C@@H](C)Cl | -18.8 ± 0.8 | 17.7 ± 0.8 | addition |
| C=C[C@@]1([C@H](C)Cl)S[C@]1(F)[SiH2]C | -54.5 ± 0.8 | 18.8 ± 0.8 |  |
| C/[SiH]=C(\F)SC1(C(C)Cl)CC1 | -23.8 ± 0.8 | 19.4 ± 0.8 | addition |
| C[C@@H](Cl)C1([Si@@H](C)C(F)=S)CC1 | -58.9 ± 0.8 | 36.1 ± 0.8 | addition |

# C[C@@]1(N)[C@@H](Cl)[C@@]1(N)O

| product | reaction energy (kcal/mol) | barrier (kcal/mol) | kind |
|---|---|---|---|
| CC(=N)C(N)(O)CCl | -19.6 ± 0.6 | 51.5 ± 0.6 |  |

# CC1=C(N)SC1(C)O

| product | reaction energy (kcal/mol) | barrier (kcal/mol) | kind |
|---|---|---|---|
| C/C(O)=C(/C)C(N)=S | -13.7 ± 0.6 | 14.0 ± 0.6 | ring opening |
| CC(=O)C(C)C(N)=S | -24.4 ± 0.6 | 38.2 ± 0.6 |  |